[1,5] shift of a group: 10 computed examples (gas phase, electronic energies; closed-shell steps only; machine-learned potential)

(reaction energy, barrier; kJ/mol)
S=C(N1CS[SiH2]1)C1(Cl)CS1>>[S-][SiH2][N+]1=C(C2(Cl)CS2)SC1  +91 ± 3  135 ± 3
CC1CC=C(S)C(N)=N1>>CC1CC=NC(N)=C1S  +21 ± 3  270 ± 3
O=C=C=C=C1CCC1S>>O=C(S)C#CC1=CCC1  -50 ± 3  195 ± 3
CC(=C=C1CCC1)C=S>>C/C1=C/SCCCC#C1  -38 ± 3  214 ± 3
C=CC1(CC)C=CC(N)=N1>>C=CC1C=C(N)N=C1CC  +14 ± 3  149 ± 3
C/[O+]=C(/C=C/F)OC(C)=O>>C/[O+]=C(/C)OC(=O)/C=C/F  -7 ± 3  189 ± 3
C=N/C=C1/CC1C>>C=C1C=NCC1C  -163 ± 2  172 ± 2
C=NC(C)=C=CO>>C#C/C(C)=N\CO  -14 ± 2  221 ± 2
C=CC1(CC)C=CC(N)=N1>>C=CC1=NC(N)=CC1CC  +4 ± 3  167 ± 3
S=NC#CC1CN1>>C1=C=NSCNC=1  -103 ± 9  153 ± 9